Lowest calculated barriers found (gas phase, electronic energies; products apart; closed-shell steps only; from a machine-learned potential)

CSCC(C=O)C1CCC1

| product | barrier (kcal/mol) | reaction energy (kcal/mol) |
|---|---|---|
| C=O.CSCC=C1CCC1 | 77 ± 1 | 31 ± 1 |
| CC/C=C/C(C=O)CSC | 82 ± 2 | -4 ± 1 |

---

CCC(C=O)Oc1ccccc1

| product | barrier (kcal/mol) | reaction energy (kcal/mol) |
|---|---|---|
| CC/C=C/OC1C=CC=CC1=O | 57 ± 1 | 32 ± 1 |
| CCC=C=O.O=C1C=CC=CC1 | 74 ± 1 | 33 ± 1 |
| C/C=C/Oc1ccccc1.C=O | 83 ± 1 | 30 ± 1 |
| CCC1(C=O)OC12C=CCC=C2 | 92 ± 1 | 33 ± 1 |

---

N/C=C1/CCBO1

| product | barrier (kcal/mol) | reaction energy (kcal/mol) |
|---|---|---|
| N[C]C1CCBO1 | 59 ± 1 | 30 ± 1 |
| BO/C(C=C)=C\N | 64 ± 1 | 24 ± 1 |